Calculated reactions, lowest barriers found (electronic energies, gas phase; products apart; closed-shell steps only; machine-learned potential)

From C#CC(C)(O)C1=C=COCC1

| product | barrier (kJ/mol) | reaction energy (kJ/mol) | kind |
|---|---|---|---|
| C#CC(=O)C1(C)C=COCC1 | 92 ± 2 | -219 ± 2 |  |
| C#CC(C)(O)C#CC=O.C=C | 164 ± 2 | 45 ± 2 | retro-[4+2] cycloaddition |
| C#CC(=C)C(C)(O)C#C.C=O | 172 ± 2 | 36 ± 2 | retro-[4+2] cycloaddition |
| C#C/C(=C\CO)C(C)(O)C#C | 293 ± 2 | -49 ± 2 |  |
| C=C1OC1(C)C1=C=COCC1 | 311 ± 2 | -8 ± 2 |  |

From C=CC(C)(C)N(C)N

| product | barrier (kJ/mol) | reaction energy (kJ/mol) | kind |
|---|---|---|---|
| C=CC(C)(C)N=C.N | 277 ± 9 | -43 ± 2 | loss of ammonia |